Isomers, calculated energies in kcal/mol (gas phase, no zero-point energy; best shapes found; ±0.5 kcal/mol)

isomer,energy
N=COCC=C=O,0.0
O=C1CO[C@H]2N[C@@H]12,7.0
C1=C2COC1NO2,110.7

isomer,energy
O=NOCCS,0.0
C1CSONO1,21.9
[O-][NH+]1OCCS1,28.8